OCCC1=CC1 with 5 partners: lowest computed barriers found (electronic energies, gas phase; relative to the pair in contact; products in contact; ±0.6 kcal/mol)

| partner | products | barrier (kcal/mol) | reaction energy (kcal/mol) |
|---|---|---|---|
| acetylium | C=C([CH+]C(C)=O)CCO | 0.4 | -23.6 |
| hydroperoxide ion | OCCC1=[C-]C1.OO | 2.0 | -3.0 |
| cyanomethanide | CC#N.[O-]CCC1=CC1 | 3.2 | -1.8 |
| methaniminium | [NH3+]CC1C/C1=C/CO | 18.5 | -38.8 |
| nitrite | O=NOC1(CCO)[CH-]C1 | 27.7 | 22.4 |